Loss of methylamine, calculated (electronic energies, gas phase; products apart; closed-shell steps only; ±0.02 eV)

(barrier, reaction energy; eV)
CNC(C)(N)NC | C=C(N)NC.CN | 3.01 | 0.67
C/N=C\C(C)(O)CN | C/N=C\C(C)=O.CN | 4.11 | 0.62
CN[C@H](N)[C@@H](CO)SC | CN.CSC(C=N)CO | 2.52 | 0.84
CNC(C)(N)NC | CN.CNC(C)=N | 2.31 | 0.24
CN[C@@]1(C)[C@@H](C)BC[C@H]1C | C=C1[C@@H](C)BC[C@H]1C.CN | 3.05 | 0.82
CO[C@]1(N)CC[C@H](Cl)C1 | CN.O=C1CCC(Cl)C1 | 3.26 | 0.25
CNC(C)(N)NC | C/N=C(\C)N.CN | 2.38 | 0.34
CNC(O)=C=C=S | CN.O=C=C=C=S | 1.86 | 0.46
CC[C@]1(C)C[C@H]1[C@@H](N)NC | CC[C@]1(C)C[C@H]1C=N.CN | 2.40 | 0.63